Calculated barriers (gas phase, no zero-point energy; relative to separate molecules; closed-shell steps only)

# C#CC(O)=C=O.NC/C(N)=C\O
- C#C[C@]1(O)[C]O[C@H](O)[C@]1(N)CN: barrier 1.17 ± 0.04 eV

# CS/N=C(/Br)C=S
- C=S=NC1(Br)CS1: barrier 2.26 ± 0.09 eV
- C=[S+]N/C(Br)=C/[S-]: barrier 2.48 ± 0.02 eV
- SC1CSN=C1Br: barrier 2.80 ± 0.02 eV

# C/C(=N\CON)ON
- CC(=O)N(N)CON: barrier 2.03 ± 0.03 eV
- CC1(ON)NCON1: barrier 2.52 ± 0.02 eV
- C=NC(C)ON.N=O: barrier 2.58 ± 0.02 eV

# C/C=C(/CCN)SC
- C.C=CC(=S)CCN: barrier 2.99 ± 0.02 eV

# CCC(C)SCP
- C=P.CCC(C)S: barrier 2.43 ± 0.02 eV
- C=[PH2]SC(C)CC: barrier 2.87 ± 0.09 eV
- C=CCC.PCS: barrier 3.06 ± 0.02 eV
- CCC(C)=S.CP: barrier 3.13 ± 0.09 eV

# CC#CON(/C=N\N)CN
- CC#C[O-].NC/N=C/N=[NH2+]: barrier 0.25 ± 0.03 eV

# NCC(=S)N=O
- [NH2+]=C/C([S-])=N\O: barrier 1.39 ± 0.09 eV
- NC1S/C1=N/O: barrier 1.55 ± 0.09 eV
- N/C=C(/S)N=O: barrier 2.07 ± 0.09 eV
- N/C=C1/SN1O: barrier 2.10 ± 0.02 eV

# BC(O)=C(C)C.CC1(C)CC1Br
- CC(C)=C(O)BC(C)(C)CCBr: barrier 1.63 ± 0.04 eV

# C#CC=S.COC(=O)SC
- COC1(SC)OC=C=CS1: barrier 1.73 ± 0.03 eV
- COC(O)(C=C=C=S)SC: barrier 1.95 ± 0.03 eV
- COC1(SC)C=C=CSO1: barrier 2.02 ± 0.03 eV
- COC(=O)SCC=C=CS: barrier 2.50 ± 0.03 eV
- COC(OC=C=C=S)SC: barrier 2.53 ± 0.03 eV

# ON1CCC1S
- ON1C=CC1.S: barrier 2.71 ± 0.02 eV
- O.SC1=NCC1: barrier 2.78 ± 0.02 eV
- O.SC1CC=N1: barrier 2.83 ± 0.02 eV
- C1=NCC1.OS: barrier 3.09 ± 0.09 eV
- O[NH+]1CCC1[S-]: barrier 3.84 ± 0.02 eV
- CCC(S)N=O: barrier 4.12 ± 0.02 eV

# C=C(N)C(N)(N)CS
- CC1(N)SCC1(N)N: barrier 1.12 ± 0.03 eV
- NC1CSCC1(N)N: barrier 2.66 ± 0.09 eV
- CC(=N)C(N)(N)CS: barrier 2.82 ± 0.02 eV

# CB1CSS1.N=C1N=NC1=S
- CB1NC2(CSS1)N=NC2=S: barrier 1.20 ± 0.03 eV